Calculated relative energies of isomers, kcal/mol (gas phase, no zero-point energy; best shapes found; ±0.6 kcal/mol)

S=C1CC=CCO1  0.0
SC1=CC=CCO1  6.1
O=C/C=C\CC=S  12.4
S[C@]12C[C@H]1C=CO2  17.8
OC/C=C\C=C=S  23.0

C=C(Cl)CC(C=O)C(F)F  0.0
C=C(Cl)CO/C=C/C(F)F  17.1
FC(F)/C=C/O[C@H]1C[C@H]1Cl  26.6

CC1C=C(C(F)(F)F)CO1  0.0
C=C(CCC=O)C(F)(F)F  0.3
C=COCC(=C)C(F)(F)F  18.1
C=C([CH-]/[O+]=C\C)C(F)(F)F  59.7

C=NCC(=N)C(=O)NC  0.0
C/N=C/C(=N)CNC=O  0.9
C/N=C1\OCNCC1=N  9.6
C=C(N)/C(=N/C)OC=N  14.3
C=NCC(=N)/C(O)=N/C  14.7
C/N=C(/C#N)OCNC  18.9
C=NCO/C(C=N)=N\C  32.8

CCC1(C)CCCP1C  0.0
CC[C@]1(C)C[C@H](C)CP1  3.1
C=CCC(C)(CC)PC  23.7
CCC(C)(PC)C1CC1  29.4

CC(F)/C(O)=C(/N)C=O  0.0
C[C@]1(F)OC=C(N)[C@@H]1O  1.4
C[C@]1(F)OC[C@]2(N)O[C@@H]21  8.5
C=C(F)[C@@H](O)[C@H](N)C=O  15.5
C[C@@]1(F)[C@@H](O)[C@]1(N)C=O  17.6
C[C@]1(F)O[C@@H]2O[C@H]1[C@@H]2N  18.9
C=C(F)C(O)/C(N)=C\O  22.4